Calculated reaction path (gas phase, no zero-point energy; machine-learned potential, ±0.8 kcal/mol)

C=C(Cl)C(CCl)(CBr)CCN → C/C(Cl)=C(\CCl)CBr.C=CN

Reactant (Å):
C 0.800 -2.086 -1.021
C -0.051 -1.500 -0.187
Cl -0.603 -2.437 1.188
C -0.650 -0.105 -0.287
C -0.005 0.696 -1.415
Cl -0.435 0.157 -3.066
C -2.149 -0.328 -0.540
Br -3.159 1.316 -0.807
C -0.467 0.701 1.019
C 0.911 1.289 1.295
N 1.960 0.274 1.259
H 1.172 -1.567 -1.889
H 1.141 -3.093 -0.837
H -0.338 1.729 -1.355
H 1.077 0.651 -1.334
H -2.304 -0.907 -1.443
H -2.614 -0.821 0.308
H -1.177 1.528 0.992
H -0.763 0.065 1.854
H 0.844 1.817 2.253
H 1.154 2.043 0.545
H 2.847 0.678 1.525
H 1.761 -0.461 1.926

Transition state (Å), 52.2 kcal/mol above it:
C 1.401 -1.177 -0.758
C -0.003 -1.364 -0.546
Cl -0.442 -2.540 0.675
C -0.771 -0.107 -0.505
C -0.418 0.819 -1.667
Cl -0.745 0.095 -3.263
C -2.270 -0.360 -0.441
Br -3.340 1.257 -0.209
C -0.301 0.702 0.833
C 1.129 0.763 1.176
N 1.591 0.034 2.267
H 1.652 -0.802 -1.748
H 2.035 -2.008 -0.466
H -1.022 1.720 -1.607
H 0.632 1.093 -1.647
H -2.618 -0.803 -1.368
H -2.527 -0.995 0.397
H -0.681 1.710 0.680
H -0.867 0.241 1.645
H 1.677 1.670 0.964
H 1.646 -0.241 -0.037
H 2.285 0.460 2.853
H 0.915 -0.525 2.760

Product (Å), at +8.5 kcal/mol:
C 1.464 -1.009 -0.579
C -0.013 -1.157 -0.440
Cl -0.452 -2.121 0.947
C -0.974 -0.661 -1.230
C -0.647 0.227 -2.387
Cl -0.703 -0.696 -3.931
C -2.420 -0.949 -1.049
Br -3.340 0.601 -0.271
C -0.022 1.723 1.682
C 1.193 1.542 2.204
N 1.714 0.322 2.640
H 1.730 -0.473 -1.484
H 1.920 -1.997 -0.622
H -1.391 1.014 -2.478
H 0.336 0.674 -2.323
H -2.910 -1.114 -2.004
H -2.613 -1.771 -0.374
H -0.309 2.691 1.301
H -0.747 0.923 1.624
H 1.898 2.361 2.254
H 1.872 -0.490 0.289
H 2.350 0.394 3.416
H 1.017 -0.391 2.798

Bond lengths, start to saddle to product (Å; atoms in order): C4-C9 1.55, 1.63, 3.88; C10-H21 1.09, 1.66, 2.87; C1-H21 4.43, 1.21, 1.09


C[C@]12CO[C@@]1(F)C2 → CC1=C(CF)OC1

Reactant (Å):
C -0.124 -1.215 1.141
C -0.071 -0.184 0.064
C 0.269 -0.410 -1.398
O 0.981 0.866 -1.475
C 0.695 1.083 -0.121
F 1.652 1.693 0.581
C -0.748 1.198 0.158
H 0.717 -1.902 1.062
H -0.080 -0.742 2.121
H -1.046 -1.793 1.089
H 0.963 -1.233 -1.563
H -0.555 -0.442 -2.108
H -1.432 1.538 -0.611
H -0.990 1.476 1.174

Transition state (Å), 62.3 kcal/mol above it:
C -0.289 -1.393 1.117
C -0.068 -0.535 -0.056
C 0.310 -0.722 -1.497
O 0.306 0.737 -1.638
C 0.036 0.852 -0.301
F 1.671 1.314 0.527
C -0.424 1.989 0.336
H 0.608 -1.980 1.323
H -0.502 -0.788 1.994
H -1.110 -2.091 0.956
H 1.307 -1.125 -1.673
H -0.427 -1.175 -2.156
H -0.478 2.927 -0.193
H -0.705 1.925 1.373

Product (Å), at -6.1 kcal/mol:
C -0.328 -1.491 1.076
C -0.012 -0.603 -0.067
C 0.343 -0.799 -1.519
O 0.434 0.661 -1.649
C 0.102 0.713 -0.297
F 1.215 2.543 0.692
C -0.032 1.990 0.428
H 0.510 -2.146 1.313
H -0.553 -0.902 1.964
H -1.190 -2.123 0.862
H 1.306 -1.259 -1.731
H -0.436 -1.185 -2.172
H -0.591 2.711 -0.167
H -0.536 1.824 1.379

Bond lengths, start to saddle to product (Å; atoms in order): C2-C7 1.54, 2.58, 2.64; C5-F6 1.33, 1.89, 2.36; F6-C7 2.49, 2.21, 1.39